Loss of ethane, calculated reaction energy and barrier (gas phase, electronic energies; products apart; closed-shell steps only; from a machine-learned potential)

(reaction energy, barrier; kcal/mol)
CCC/C(OC)=C(/N)NC>>C=C(OC)/C(N)=N/C.CC  10.1 ± 0.7  66.0 ± 0.7
CCC(O)(OC)OC>>CC.COC(=O)OC  -6.7 ± 0.3  77.9 ± 0.3
CCC(O)(O)CNC>>CC.CNCC(=O)O  2.4 ± 0.6  89.2 ± 0.6
CCC(C)(O)C#N>>CC.CC(=O)C#N  16.6 ± 0.5  93.0 ± 0.5
CCC(O)(C#N)Oc1ccccc1>>CC.N#CC(=O)Oc1ccccc1  8.6 ± 0.9  93.8 ± 0.9
CCC(O)(C#N)CP(C)C>>CC.CP(C)CC(=O)C#N  17.4 ± 0.7  94.1 ± 0.7
CCC(O)C#N>>CC.N#CC=O  21.9 ± 0.4  96.4 ± 0.4
CCC(CC)(CN)NS>>CC.CC/C(CN)=N\S  12.0 ± 0.6  97.3 ± 0.6
CCC(N)(CC)[SiH](C)C>>CC.CCC(=N)[SiH](C)C  14.5 ± 0.6  98.8 ± 0.6
CCCC(N)([SiH3])CC>>CC.CCCC(=N)[SiH3]  16.4 ± 0.6  99.7 ± 0.6
CCC(C)(N)C1=CC1>>CC.CC(=N)C1=CC1  15.9 ± 0.6  102.9 ± 0.6
CCC1(OC)CN(C)CO1>>CC.COC1=CN(C)CO1  29.3 ± 0.7  115.1 ± 0.7